Calculated relative energies of isomers, kJ/mol (electronic energies, gas phase; best shapes found)

C#C[C@]1(C)S[C@@H]1CC  0
C#CC(=S)C(C)CC  5 ± 2
C#CC(CC)C(C)=S  8 ± 2
C#CC(=C)C(S)CC  15 ± 2
C#CC(C)(S)/C=C\C  39 ± 2

---

CC(=O)OCCCCOS(C)(=O)=O  0
C=S(=O)(O)OCCCCOC(C)=O  202 ± 4
CC(=O)OCCCC1OS1(C)(=O)O  254 ± 4

---

CN1S[Si]1(C)N  0
C[Si](C)(N)N=S  55 ± 9
C[Si]1(C)NN1S  203 ± 9

---

C=C(OCC)C(C)(C)C(C)=O  0
CCO/C(CC)=C(\C)C(C)=O  8 ± 2
C=C(OCC)/C(C)=C(/C)OC  112 ± 2
CCOC1=C(C)C(C)(OC)C1  125 ± 2